Isomers by computed energy, kcal/mol (electronic energies, gas phase; best shapes found; ±0.6 kcal/mol)

isomer,energy
C#C[C@H](C)[C@@H](C)N=C,0.0
C#CC(C)CCN=C,1.0
C#C/C(C)=C/CNC,5.3
C#C[C@H](C)[C@H]1CN1C,15.4
CC1[C-]=C[N+]2(C)CC12,49.3

isomer,energy
C[C@H](N)[C@@]1(C)CN=C[C@H]1F,0.0
C=NC/C(F)=C(\C)C(C)N,20.4
C=NC[C@H](F)[C@]1(C)N[C@H]1C,26.9
C=C(C(C)N)C1(F)CNC1,28.8

isomer,energy
FCN[C@H]1CCC[C@H]1Cl,0.0
FCN1CCCC1CCl,8.8
C=CCC(CCl)NCF,19.1

isomer,energy
C[C@@H]1C[C@H](C)[C@](N)(O)C1,0.0
C[C@H]1CC(C)(C)N[C@@H]1O,2.9
C=C(C)C[C@H](C)[C@H](N)O,16.6

isomer,energy
C[C@]1(F)CS[C@H]1/N=C\Cl,0.0
C=C(F)CS/C=N/CCl,5.5
CC(F)(C=S)/C=N\CCl,14.7

isomer,energy
C=N[C@](O)(F)O[C@H](O)OC=O,0.0
C=N[C@@]1(F)O[C@@H](O)O[C@@H](O)O1,4.0
C=NC(F)(OC=O)OC(O)O,4.9
O=COC(O)O/C(F)=N\CO,6.7
O[C@H]1O/C(=N/CF)O[C@@H](O)O1,6.7